[1,3] hydrogen shift, calculated (gas phase, electronic energies; closed-shell steps only)

(barrier, reaction energy; kcal/mol)
- CNC(=O)CC(C)(C)N → CN/C(O)=C\C(C)(C)N: 63.8 ± 0.6, 27.1 ± 0.6
- CCCSC/C=C(/C)N → CCCSCCC(C)=N: 66.8 ± 0.7, -0.2 ± 0.6
- CS(=O)([O-])=CC(=O)Cl → CS([O-])(O)#CC(=O)Cl: 67.7 ± 0.6, 58.9 ± 0.6
- C[C@H]1[C@](C)(O)[C@@]1(N)CCl → C[C-]1[C@](C)(O)[C@@]1([NH3+])CCl: 68.1 ± 0.6, 63.2 ± 0.6
- CO/C=C\C=C/C=O → CO/C=C\C=C=CO: 72.7 ± 0.3, 24.8 ± 0.3
- CC1(C)CCC(O)=C1Cl → CC1(C)CC=C([OH2+])[C-]1Cl: 104.4 ± 0.7, 95.4 ± 0.6